Computed barriers and reaction energies (gas phase, electronic energies; relative to the pair in contact; products in contact; ±0.4 kcal/mol)

CC#CC1C=[CH:1]CC1.[OH-:2]>>CC#CC1C=[C-:1]CC1.[OH2:2]
broken C1–H3; formed H3–O2
barrier 6.2 kcal/mol   reaction energy +4.5 kcal/mol

CC#CC1CCC=[CH:1]1.[OH-:2]>>CC#CC1CCC=[C-:1]1.[OH2:2]
broken C1–H3; formed H3–O2
barrier 7.0 kcal/mol   reaction energy +4.5 kcal/mol

CC#CC1C=C[CH2:1]C1.[OH-:2]>>CC#CC1C=C[CH-:1]C1.[OH2:2]
broken C1–H3; formed H3–O2
barrier 7.7 kcal/mol   reaction energy -0.1 kcal/mol

CC#CC1CCC=[CH:1]1.[OH-:2]>>CC#C[C@H]1CC[CH-][C@@H:1]1[OH:2]
formed C1–O2
barrier 12.1 kcal/mol   reaction energy +7.3 kcal/mol

C[C:1]#CC1C=CCC1.[OH-:2]>>C/[C:1](=[C-]/C1C=CCC1)[OH:2]
formed C1–O2
barrier 12.5 kcal/mol   reaction energy -8.7 kcal/mol

CC#[C:1]C1C=CCC1.[OH-:2]>>C/[C-]=[C:1](/C1C=CCC1)[OH:2]
formed C1–O2
barrier 13.1 kcal/mol   reaction energy -5.5 kcal/mol